Calculated relative energies of isomers, kJ/mol (electronic energies, gas phase; best shapes found)

isomer,energy
CC(=N)CC1=NC=CCC1,0
CC(=N)CC1=NCCC=C1,5 ± 3
CC(=N)CC1=CCCC=N1,12 ± 3
CC(=N)CC1=NC[C@@H]2C[C@H]12,39 ± 3
CC(=N)C[C@@]12C=CC[C@@H]1N2,73 ± 3
C=C/N=C(\C=C)CC(C)=N,91 ± 3
C[C@@]12C[C@@]13N=CCC[C@H]3N2,111 ± 3
C[C@@]12CC3=N[C@@H]1CC[C@H]3N2,315 ± 9

isomer,energy
BOC(C)(CCCO)OC,0
C[BH2-]O/C(CCCO)=[O+]\C,61 ± 3
C/[O+]=C(/CCCO)[BH-](C)O,93 ± 3

isomer,energy
C[C@@H]1C[C@@H]2O[SiH2]S[C@@]1(N)O2,0
C[C@@H]1C[C@H](O[SiH2]S)OC1=N,12 ± 3
CC1=C(N)OC(O[SiH2]S)C1,45 ± 3
C[C@@H]1C[C@H]2O[C@]1(N)S[SiH-][OH+]2,229 ± 3

isomer,energy
CC1=C(O)C(C)SC1,0
CCSCC(C)=C=O,66 ± 2
C=C/C(O)=C(/C)CS,79 ± 2

isomer,energy
C/C=C(CC)\N=C(/C)Br,0
C=C/C(CC)=N\C(C)Br,16 ± 3
C=C(Br)N=C(CC)CC,20 ± 3

isomer,energy
C/C(=C\S)[C@H](C)[C@@H](C)S,0
CC(C=S)C(C)(C)CS,6 ± 3
CCC(C)(CS)CC=S,6 ± 3
C[C@@H]1[C@H](S)C[C@]1(C)CS,15 ± 3

isomer,energy
CC/C=C1/C=C([SiH3])OC1,0
C=C(/C=C/C)/C=C(\O)[SiH3],33 ± 3
C=C1[C@@H]([C@H]2O[SiH2]2)[C@H]1CC,99 ± 3
C=C1[C@@H](C(=O)[SiH3])[C@H]1CC,111 ± 3
C=C1/C(=C(\O)[SiH3])C1CC,154 ± 3

isomer,energy
C[C@@H]1N=C1[C@H](O)C=O,0
C=[N+]1C[C-]1C(O)C=O,163 ± 3
CN1C=C1C(O)C=O,169 ± 3
C[N+]1=C[C@@H]1[C@H]([O-])C=O,353 ± 9

isomer,energy
N#CC1=C(O)CCCS1,0
N=C=C1SCCCC1=O,79 ± 3
C=CCC(=O)C(=S)C=N,144 ± 3
C=CCC(=O)C(S)=C=N,152 ± 3

isomer,energy
O=CCC=C=CCl,0
O/C=C(/Cl)C1=CC1,83 ± 2
O=CC(Cl)C1=CC1,85 ± 2
ClC1=C2CC2OC1,138 ± 2
Cl[C@@H]1C=C2C[C@@H]2O1,138 ± 2
Cl[C@@H]1CO[C@@H]2C=C12,145 ± 2